Calculated reactions, lowest barriers found (electronic energies, gas phase; products apart; machine-learned potential)

{
 "reactant": "FC(S)C1CC1",
 "reactions_kcal_mol": [
  {
   "product": "F.S=CC1CC1",
   "barrier": 43.8,
   "reaction_energy": 9.3,
   "error": 0.4,
   "type": "loss of hydrogen fluoride"
  },
  {
   "product": "CC[C@@H]1S[C@@H]1F",
   "barrier": 57.7,
   "reaction_energy": -8.3,
   "error": 0.4
  },
  {
   "product": "F.SC=C1CC1",
   "barrier": 65.3,
   "reaction_energy": 22.9,
   "error": 0.4,
   "type": "loss of hydrogen fluoride"
  },
  {
   "product": "FCC/C=C\\S",
   "barrier": 76.5,
   "reaction_energy": -5.4,
   "error": 0.5
  },
  {
   "product": "F/C=C\\CCS",
   "barrier": 77.5,
   "reaction_energy": -4.5,
   "error": 2.0
  },
  {
   "product": "FC=C1CC1.S",
   "barrier": 79.0,
   "reaction_energy": 33.5,
   "error": 2.0,
   "type": "loss of hydrogen sulfide"
  },
  {
   "product": "CC/C=C(/F)S",
   "barrier": 80.0,
   "reaction_energy": -5.8,
   "error": 2.1
  }
 ]
}